Isomers, calculated energies in kcal/mol (gas phase, no zero-point energy; best shapes found)

isomer,energy
C[C@@H]1CC[C@@](C)(O)O1,0.0
C=CCC(C)(O)CO,20.8 ± 0.3
C[C@@H]1C[C@@](C)(CO)O1,24.1 ± 0.3
C=C(CO)CC(C)O,24.3 ± 0.3

isomer,energy
C/N=C(\O)CC(C)=C=O,0.0
C=NC(O)CC(C)=C=O,10.9 ± 0.6
C=NC1(O)CC(C)=C1O,18.3 ± 0.6
C=N[C@@]12C[C@@H](C)[C@]1(O)O2,28.9 ± 0.6
C=N[C@@]1(O)C[C@]1(C)[C]O,62.1 ± 0.7